[R]C=C with dimethylborane: computed barriers for 5 substituents R (gas phase, no zero-point energy; relative to separate molecules; lowest routes found; machine-learned potential, ±0.5 kcal/mol)

R = cyanomethyl: C=CCC#N.CBC → CBCC(C)CC#N

| R | barrier relative to R = H (kcal/mol) | reaction energy (kcal/mol) |
|---|---|---|
| cyanomethyl | 2.5 | -24.4 |
| ethynyl | 3.8 | -21.6 |
| H | 0.0 | -23.5 |
| fluoro | 0.8 | -27.1 |
| cyano | 4.9 | -24.1 |
(R = H: 20.5 kcal/mol)